Computed reactions and their energies (gas phase, no zero-point energy; reactants and products apart; from a machine-learned potential, ±0.7 kcal/mol)

reactant: C[C@@H]1CN([C@@:1](Br)([CH3:2])[F:3])CP1
product: CC1CN([C:1](Br)=[CH2:2])CP1.[FH:3]
bonds: broken C1–F3, C2–H4; formed F3–H4
reaction energy: 21.6 kcal/mol

reactant: C[C@@H]1C[N:1]([C@@:2](F)(Br)[CH3:3])CP1
product: CC1C[NH:1]CP1.F[C:2](Br)=[CH2:3]
bonds: broken N1–C2, C3–H4; formed N1–H4
reaction energy: 36.5 kcal/mol

reactant: C[C@@H]1C[N:1]([C@:2](C)(Br)[F:3])[CH2:4]P1
product: CC(C/[N:1]=[C:2](\C)Br)P[CH2:4][F:3]
bonds: broken N1–C4, C2–F3; formed F3–C4
reaction energy: 19.1 kcal/mol

reactant: C[C@](F)(Br)N1C[C@@H:2]([CH3:1])[PH:3]C1
product: CC(F)(Br)N1C[CH:2]=[P:3]C1.[CH4:1]
bonds: broken C1–C2, P3–H4; formed C1–H4
reaction energy: 18.3 kcal/mol

reactant: CC(=[O:1])[N:2]1[C@@H](C)[C@:3]1(N=C=O)[OH:4]
product: C/C([OH:1])=[N:2]/C(C)[C:3](N=C=O)=[O:4]
bonds: broken N2–C3, O4–H5; formed O1–H5
reaction energy: -22.0 kcal/mol

reactant: CC(=O)N1[C@@H](C)[C@@:1]1([OH:2])[N:3]=C=O
product: CC(=O)N1C(C)[C:1]1=[O:2].O=C=[NH:3]
bonds: broken C1–N3, O2–H4; formed N3–H4
reaction energy: 11.1 kcal/mol

reactant: CCSS[CH2:1][Cl:2].N/C(F)=C(\N)[SH:3]
product: CCSS[CH2:1][S:3]/C(N)=C(/N)F.[ClH:2]
bonds: broken C1–Cl2, S3–H4; formed C1–S3, Cl2–H4
reaction energy: -8.8 kcal/mol

reactant: C[CH2:1]SSCCl.N/C(S)=[C:2](\N)[F:3]
product: C[CH:1](SSCCl)/[C:2](N)=C(/N)S.[FH:3]
bonds: broken C1–H4, C2–F3; formed C1–C2, H4–F3
reaction energy: -15.5 kcal/mol

reactant: CC(C)(O[BH2:1])[CH:2]=[CH2:3]
product: CC1(C)O[BH:1][CH2:3][CH2:2]1
bonds: broken B1–H4; formed B1–C3, C2–H4
reaction energy: -31.7 kcal/mol

reactant: C[C:3](C)(C=[CH2:4])[O:2][BH2:1]
product: C[C:3](C)=C[CH3:4].[BH:1]=[O:2]
bonds: broken B1–H5, O2–C3; formed C4–H5
reaction energy: -8.9 kcal/mol

reactant: CC(C)(C=[CH2:2])O[BH2:1]
product: CC1(C)C=[CH:2][BH:1]O1.[H:3][H:4]
bonds: broken B1–H3, C2–H4; formed B1–C2, H3–H4
reaction energy: -0.5 kcal/mol

reactant: B[O:1][C:2](C)(C=C)[CH3:3]
product: B[OH:1].C=C[C:2](C)=[CH2:3]
bonds: broken O1–C2, C3–H4; formed O1–H4
reaction energy: 11.2 kcal/mol

reactant: B[O:1][C:2](C)(C)[CH:3]=C
product: B[OH:1].C=[C:3]=[C:2](C)C
bonds: broken O1–C2, C3–H4; formed O1–H4
reaction energy: 24.4 kcal/mol

reactant: BOC(C)([CH3:1])[CH:2]=[CH2:3]
product: BO[C@]1(C)[CH2:1][C@H:2]1[CH3:3]
bonds: broken C1–H4; formed C1–C2, C3–H4
reaction energy: 6.7 kcal/mol